Isomers, calculated energies in kcal/mol (gas phase, no zero-point energy; best shapes found; ±0.6 kcal/mol)

CC1C=C/C(=C/N)C1 < C=C1C=CC(C)(N)C1 < CC1=CC=C(CN)C1 < CC1=CC(CN)C=C1 < CC1C=CC(CN)=C1 < C=C1C=CC(CN)C1 < C[C@@H]1C=C[C@]2(CN2)C1
0.0, 2.5, 3.0, 4.1, 5.3, 6.2, 18.4

---

C[C@@H]1CC[C@@H]2N[C@H]3[C@@H]2[C@H]31 < C[C@@H]1CC[C@H]2CC1=CN2 < C[C@@H]1CC[C@H]2C[C@@]13CN23
0.0, 0.1, 16.6